Lowest calculated barriers found (electronic energies, gas phase; products apart, ions in contact; closed-shell steps only; from a machine-learned potential)

Reactant: C=C[C@@H](CC)[C@H](O)S
Product: C/C=C/CC.OC=S
Barrier: 165 ± 2 kJ/mol
Reaction energy: +35 ± 2 kJ/mol

Reactant: C=C[C@@H](CC)[C@H](O)S
Product: C=CC(C=S)CC.O
Barrier: 176 ± 2 kJ/mol
Reaction energy: +52 ± 2 kJ/mol

Reactant: C=C[C@@H](CC)[C@H](O)S
Product: C=CC(C=O)CC.S
Barrier: 201 ± 2 kJ/mol
Reaction energy: +47 ± 2 kJ/mol

Reactant: C=C[C@@H](CC)[C@H](O)S
Product: CC[C@@H]1CCS[C@H]1O
Barrier: 250 ± 2 kJ/mol
Reaction energy: -80 ± 2 kJ/mol


Reactant: NCCOOBr
Product: [NH2+]=CCO.[O-]Br
Barrier: 201 ± 2 kJ/mol
Reaction energy: +54 ± 9 kJ/mol